Calculated start, saddle point and product (gas phase, electronic energies; from a machine-learned potential, ±0.7 kcal/mol)

N[C@H]1BC(=O)N[C@@H]1CO → [NH2+]=C[BH-]1C(=O)NC1CO ([1,2] shift of a group)

18
reactant, positions in Å
N -0.92 0.24 -2.12
C -0.13 0.54 -0.94
B -0.12 1.98 -0.35
C 0.24 1.78 1.19
O 0.53 2.60 2.06
N 0.16 0.42 1.41
C -0.27 -0.39 0.29
C 0.56 -1.65 0.18
O 0.40 -2.48 1.32
H -0.86 -0.74 -2.38
H -1.89 0.45 -1.98
H 0.94 0.49 -1.22
H -0.30 3.00 -0.91
H 0.26 0.04 2.34
H -1.32 -0.68 0.40
H 1.61 -1.39 0.03
H 0.23 -2.23 -0.69
H 1.19 -2.42 1.86

18
transition state, 18.9 kcal/mol above the reactant
N -0.13 0.23 -2.36
C 0.37 0.65 -1.19
B -0.33 1.55 -0.21
C 0.49 1.81 1.15
O 0.90 2.76 1.77
N 0.59 0.47 1.52
C -0.34 -0.17 0.62
C -0.03 -1.59 0.23
O -0.43 -2.52 1.23
H 0.27 -0.54 -2.86
H -1.02 0.57 -2.67
H 1.37 0.29 -0.98
H -1.39 2.03 -0.47
H 0.79 0.16 2.46
H -1.39 -0.11 0.92
H 1.04 -1.71 0.01
H -0.60 -1.86 -0.66
H 0.17 -2.44 1.97

18
product, 8.8 kcal/mol relative to the reactant
N 0.67 1.42 -2.37
C 0.45 0.51 -1.45
B -0.67 0.63 -0.42
C 0.38 1.37 0.74
O 0.99 2.40 0.90
N 0.20 0.29 1.55
C -0.80 -0.48 0.77
C -0.37 -1.90 0.54
O -0.27 -2.66 1.74
H 1.55 1.50 -2.86
H 0.00 2.16 -2.50
H 1.26 -0.21 -1.37
H -1.59 1.35 -0.73
H 0.32 0.31 2.56
H -1.77 -0.46 1.26
H 0.58 -1.94 -0.00
H -1.12 -2.41 -0.07
H 0.48 -2.32 2.23

Changing bonds at start, saddle and product (Å; atoms numbered as listed): C2-C7 1.55, 2.11, 2.73; B3-C7 2.46, 1.91, 1.63